Addition, calculated (electronic energies, gas phase; relative to separate molecules; closed-shell steps only)

(barrier; kcal/mol)
C#CO.O=CO | C=C(O)OC=O | 21.3 ± 0.2
C#Cc1ccncc1.F | C#CC1(F)C=CN=CC1 | 64.5 ± 0.6
C#CCN.Oc1ccccc1 | C=C(CN)C1C=CC=CC1=O | 33.2 ± 0.8
BC.C#Cc1ccccc1 | C=C(BC)c1ccccc1 | -2.1 ± 0.7
C#CCC(C)=O.N | CC(=O)C/[C-]=C/[NH3+] | 41.6 ± 0.5
C#CS.N | NC[C]S | 65.9 ± 2.0
C#CC#N.NO | C#CC(=N)NO | 51.6 ± 0.4
C#C[Si](C)(C)C.C=COC | C#C[Si](C)(C)CC(C)OC | 83.8 ± 0.7
C#CCCO.C#N | N=CC=C=CCO | 34.0 ± 0.5
C#Cc1ccncc1.F | C#C[C@H]1C=CN=C[C@@H]1F | 71.7 ± 0.6